Lowest calculated barriers found (electronic energies, gas phase; reactants and products apart; from a machine-learned potential)

{"reactant": "ClCOC1CN1", "reactions_kj_mol": [{"product": "[CH2-]/[NH+]=C/OCCl", "reaction_energy": 135, "barrier": 184, "error": 2, "type": "ring opening"}, {"product": "N=CCOCCl", "reaction_energy": -52, "barrier": 266, "error": 9}, {"product": "C1=NC1.OCCl", "reaction_energy": 113, "barrier": 289, "error": 2}, {"product": "O=CCNCCl", "reaction_energy": -92, "barrier": 327, "error": 2}, {"product": "C1=CN1.OCCl", "reaction_energy": 253, "barrier": 383, "error": 2}]}

---

{"reactant": "C=C(N)N1CCCO1", "reactions_kj_mol": [{"product": "C/C(N)=N\\CCC=O", "reaction_energy": -184, "barrier": 150, "error": 2}, {"product": "CC(=N)N1CCCO1", "reaction_energy": -40, "barrier": 234, "error": 2, "type": "[1,3] hydrogen shift"}, {"product": "C=C(N)N1CC1.C=O", "reaction_energy": 38, "barrier": 256, "error": 9, "type": "loss of formaldehyde"}]}

---

{"reactant": "C=C1OOC1=C=C=O.N=NC(=O)Cl", "reactions_kj_mol": [{"product": "C=C1OO/C1=C1/NN=C(Cl)OC1=O", "reaction_energy": -183, "barrier": 66, "error": 4, "type": "[4+2] cycloaddition"}]}